Isomers by computed energy, kcal/mol (gas phase, electronic energies; best shapes found)

isomer,energy
CN/C(N=O)=C(/C)C(C)=O,0.0
C/N=C(N=O)/C(C)=C(/C)O,6.2 ± 2.1
CO/C(C)=C(/C)C(=N)N=O,21.6 ± 2.1

---

isomer,energy
CSC(CC=N)C(C)=O,0.0
C/C=N/O/C(C)=C\SC,44.3 ± 0.6
C=CNO/C(C)=C\SC,58.3 ± 0.6

---

isomer,energy
CC(=N)C(=N)C(O)C(C)=O,0.0
CC(=N)C1=NO[C@H](C)[C@H]1O,23.1 ± 0.7
C=C(N)C1=NO[C@H](C)[C@H]1O,28.6 ± 0.7
CCO/N=C(\C=O)C(C)=N,42.0 ± 0.7
C/C=C(/O)C(N=O)C(C)=N,55.1 ± 0.7

---

isomer,energy
CCC(=C=O)SN=C=O,0.0
C/C=C(\S)C(=O)OC#N,1.1 ± 0.7
CCC(=S)C(=O)OC#N,6.7 ± 0.6
C/C=C1/SC1(O)OC#N,33.5 ± 0.6

---

isomer,energy
Cc1ccc(CN=C=O)cc1,0.0
CC1=CC2C(=O)NC=C2C=C1,16.1 ± 0.8
C=C1C=CC(C)=CC1OC#N,51.9 ± 0.8

---

isomer,energy
C1=NN=NC1,0.0
C=CN=[N+]=[N-],7.0 ± 0.4
C1C2N=NN12,48.6 ± 0.4